Calculated reactions, lowest barriers found (gas phase, no zero-point energy; relative to separate molecules; products apart, ions in contact; machine-learned potential)

**CN.O=S(=O)(Cl)C[SiH3]**
* CNS(=O)(=O)C[SiH3].Cl, barrier 96 ± 2 kJ/mol, ΔE = -34 ± 2 kJ/mol
* C[NH2+]S(=O)([O-])=C[SiH3].Cl, barrier 130 ± 2 kJ/mol, ΔE = +82 ± 2 kJ/mol
* CNS(=O)(O)(Cl)C[SiH3], barrier 191 ± 2 kJ/mol, ΔE = +150 ± 2 kJ/mol  (addition)
* C[NH+]=S(=O)(O)C[SiH3].[Cl-], barrier 224 ± 2 kJ/mol, ΔE = +77 ± 2 kJ/mol

**CN.O=S(=O)(Cl)CC1CO1**
* CN=S(=O)(O)CC1CO1.Cl, barrier 222 ± 3 kJ/mol, ΔE = +71 ± 3 kJ/mol
* C[NH3+].O=S(=O)=CC1CO1.[Cl-], barrier 242 ± 3 kJ/mol, ΔE = +54 ± 3 kJ/mol  (loss of chloride)
* C[NH3+].O=S([O-])(Cl)=CC1CO1, barrier 278 ± 3 kJ/mol, ΔE = +96 ± 3 kJ/mol  (hydrogen shift, carried by another molecule)

**CN.O=S(=O)(Cl)Cc1cccs1**
* CNS(=O)(=O)Cc1cccs1.Cl, barrier 88 ± 4 kJ/mol, ΔE = -42 ± 4 kJ/mol
* CN[C@@H]1C=C[C@@H](CS(=O)(=O)Cl)S1, barrier 207 ± 4 kJ/mol, ΔE = -3 ± 4 kJ/mol  (addition)

**BC.O=S(=O)(Cl)CC(F)(F)F**
* CBO[SH](=O)(Cl)CC(F)(F)F, barrier 75 ± 3 kJ/mol, ΔE = +2 ± 3 kJ/mol  (addition)
* CBOS(=O)CC(F)(F)F.Cl, barrier 162 ± 9 kJ/mol, ΔE = -189 ± 3 kJ/mol
* BOS(=O)(Cl)=CC(F)(F)F.C, barrier 167 ± 3 kJ/mol, ΔE = +56 ± 3 kJ/mol
* CBOS(=O)Cl.CC(F)(F)F, barrier 182 ± 3 kJ/mol, ΔE = -228 ± 3 kJ/mol
* OS1(Cl)(CC(F)(F)F)=[O+][BH2-]C1, barrier 307 ± 4 kJ/mol, ΔE = +106 ± 3 kJ/mol

**BC.CCS(=O)(=O)Cl**
* CBO[SH](=O)(Cl)CC, barrier 74 ± 2 kJ/mol, ΔE = +17 ± 3 kJ/mol  (addition)
* CBOS(=O)CC.Cl, barrier 95 ± 2 kJ/mol, ΔE = -170 ± 3 kJ/mol
* BC(C)S(=O)(=O)Cl.C, barrier 134 ± 2 kJ/mol, ΔE = -7 ± 2 kJ/mol
* CBOS(=O)Cl.CC, barrier 187 ± 2 kJ/mol, ΔE = -172 ± 2 kJ/mol

**BC.O=S(=O)(Cl)CC1CCC1**
* CBOS(=O)CC1CCC1.Cl, barrier 96 ± 3 kJ/mol, ΔE = -168 ± 3 kJ/mol
* CBCl.O=[SH](=O)CC1CCC1, barrier 115 ± 3 kJ/mol, ΔE = -114 ± 3 kJ/mol
* C[BH-](Cl)O[S+](O)CC1CCC1, barrier 264 ± 3 kJ/mol, ΔE = -219 ± 3 kJ/mol